Calculated reactions (gas phase, electronic energies; relative to separate molecules; closed-shell steps only; machine-learned potential)

From C=C1C=C(C)N(C)C1
1. C=C1[CH-][N+](C)=C(C)C1; Ea = 64.9 ± 0.6 kcal/mol
2. C/N=C(\C)C=C1CC1; Ea = 66.4 ± 0.6 kcal/mol
From C=C(C)/C(=C/Cl)C(C)Cl
1. CC1=C([C@@H](C)Cl)[C@@H](Cl)C1; Ea = 35.4 ± 0.6 kcal/mol
2. C=C/C(=C\Cl)C(=C)C.Cl; Ea = 53.4 ± 0.7 kcal/mol
3. C=C(C)/C(=C/C)C(Cl)Cl; Ea = 54.5 ± 2.1 kcal/mol
4. C[C@@H](Cl)[C@]12C[C@@]1(C)[C@H]2Cl; Ea = 63.0 ± 0.6 kcal/mol
From C/C=C\C(=N)S.CNC1=CN1C
1. C/N=C1/[C@@H]([C@H](C)/C=C(\N)S)N1C; Ea = 1.6 ± 0.9 kcal/mol
From C=C1CSNS1.C=NC(S)OC
1. CO/C(S)=N\CCC1CSNS1; Ea = 30.0 ± 0.8 kcal/mol
2. CO/C(S)=N\CC1(C)CSNS1; Ea = 33.5 ± 0.8 kcal/mol
3. C=NC(OC)SCC(=C)SNS; Ea = 36.9 ± 1.0 kcal/mol
4. COC(S)N(C)CC1=CSNS1; Ea = 41.9 ± 0.9 kcal/mol
5. C=C1CSN(CNC(S)OC)S1; Ea = 44.1 ± 0.8 kcal/mol
6. CO/C=N\CC1(CS)CSNS1; Ea = 45.3 ± 0.9 kcal/mol
7. CO[C@@H](S)/N=C/[C@]1(C)CSNS1; Ea = 55.0 ± 2.2 kcal/mol
8. COCC1(C/N=C\S)CSNS1; Ea = 60.5 ± 0.8 kcal/mol
From ClC1=C(Cl)CCC1
1. ClC1=CCC=C1Cl.[H][H]; Ea = 67.4 ± 0.5 kcal/mol
2. C=C(Cl)C1(Cl)CC1; Ea = 78.7 ± 2.1 kcal/mol
3. Cl[C@@H]1[C@@H]2CC[C@]12Cl; Ea = 85.4 ± 0.5 kcal/mol
4. ClCC1=C(Cl)CC1; Ea = 106.7 ± 0.5 kcal/mol
5. ClC(Cl)=C1CCC1; Ea = 115.0 ± 0.5 kcal/mol
From COC(C)CCC(C)=S
1. C=C(C)OC.C=C(C)S; Ea = 54.1 ± 0.6 kcal/mol
2. C=C(S)CCC(C)OC; Ea = 60.5 ± 0.6 kcal/mol
3. CO[C@@H]1CC[C@](C)(S)C1; Ea = 66.1 ± 0.6 kcal/mol
4. C/C=C/CC(C)=S.CO; Ea = 70.9 ± 0.6 kcal/mol
5. C=CCCC(C)=S.CO; Ea = 71.3 ± 0.6 kcal/mol
From C[C@@H](CN)SC[C@@H](N)F
1. CC(CN)SCC=N.F; Ea = 47.1 ± 0.7 kcal/mol
2. C[C-](C[NH3+])SCC(N)F; Ea = 69.3 ± 0.6 kcal/mol
3. C=CCN.NC(F)CS; Ea = 75.0 ± 0.6 kcal/mol
From CSN(N)C1(C)CCCO1
1. CSN(N)CCCC(C)=O; Ea = 67.2 ± 0.7 kcal/mol
2. C=CCC(C)(O)N(N)SC; Ea = 85.7 ± 0.7 kcal/mol